BrC1CS1 with 16 partners: lowest calculated barriers found (electronic energies, gas phase; reactants and products apart; closed-shell steps only)

- methylenetrimethylphosphorane → CP(C)(C)(C)C1SC1Br (barrier 20.6 ± 0.6 kcal/mol, reaction energy -3.7 ± 0.7 kcal/mol)
- dimethylborane → CB(C)[C@@H]1S[C@@H]1Br.[H][H] (barrier 32.2 ± 0.5 kcal/mol, reaction energy -0.9 ± 0.5 kcal/mol)
- 2-methoxybutadiene → C=C/C(CC(Br)C[S-])=[O+]/C (barrier 37.0 ± 0.7 kcal/mol, reaction energy 17.5 ± 2.1 kcal/mol)
- hydroxylamine → ONCC(S)Br (barrier 37.2 ± 0.4 kcal/mol, reaction energy -19.5 ± 0.4 kcal/mol)
- hydrogen bromide → SCC(Br)Br (barrier 37.7 ± 0.4 kcal/mol, reaction energy -16.8 ± 0.4 kcal/mol)
- hydrazine → NNCC(S)Br (barrier 38.5 ± 0.4 kcal/mol, reaction energy -20.5 ± 0.4 kcal/mol)
- methyl vinyl ether → COCCC(Br)C=S (barrier 39.6 ± 2.1 kcal/mol, reaction energy -23.6 ± 0.6 kcal/mol)
- methanol → COCC(S)Br (barrier 41.2 ± 0.4 kcal/mol, reaction energy -15.3 ± 0.4 kcal/mol)
- phosphaethene → C=PCC(S)Br (barrier 41.8 ± 2.0 kcal/mol, reaction energy -26.3 ± 0.4 kcal/mol)
- boron trifluoride → FCC(Br)SB(F)F (barrier 44.0 ± 0.6 kcal/mol, reaction energy 9.2 ± 0.6 kcal/mol)
- methanethiol → Br.CSC1CS1 (barrier 44.9 ± 0.4 kcal/mol, reaction energy -6.6 ± 0.4 kcal/mol)
- hydrogen fluoride → FCC(S)Br (barrier 49.4 ± 0.4 kcal/mol, reaction energy -10.2 ± 0.3 kcal/mol)
- hydrogen sulfide → SCC(S)Br (barrier 51.6 ± 0.4 kcal/mol, reaction energy -20.5 ± 0.3 kcal/mol)
- acetic acid → CC(=O)OC(Br)CS (barrier 54.5 ± 0.6 kcal/mol, reaction energy -16.2 ± 0.6 kcal/mol)
- formic acid → OC(O)C1(Br)CS1 (barrier 70.6 ± 0.6 kcal/mol, reaction energy -3.9 ± 0.5 kcal/mol)
- silane → [H][H].[SiH3]C1(Br)CS1 (barrier 72.4 ± 0.3 kcal/mol, reaction energy 3.0 ± 0.4 kcal/mol)